Loss of hydrogen sulfide, calculated reaction energy (electronic energies, gas phase; products apart; closed-shell steps only; machine-learned potential, ±0.03 eV)

reaction energy in eV
C=C(C)/C(Cl)=C(/C)C(=N)S → C=C(C)/C(Cl)=C(/C)C#N.S: 0.17
C=NC(O)(S)C=C=O → C=NC(=O)C=C=O.S: -0.18
C=C(S)C[C@@H](C)[C@H](F)CC → C#CC[C@@H](C)[C@H](F)CC.S: 1.50
CC(N)(S)/C(Cl)=C/Cl → CC(=N)/C(Cl)=C/Cl.S: 0.53
C=C=C(Br)[C@@H](C)[C@@](O)(S)CC → C=C=C(Br)C(C)/C(O)=C/C.S: 0.73
CC1=C[C@@H](Cl)N[C@]1(O)S → Cc1cc(Cl)[nH]c1O.S: 0.35
OC1(S)NNCC=C1Cl → OC1=C(Cl)C=CNN1.S: 0.61
N/C=C(/[SiH3])CS → C=C([SiH3])C=N.S: 0.85
C[C@@H]([C@@H](O)S)[C@@H](C)Cl → C/C(=C/O)C(C)Cl.S: 0.78
C[C@@]1(S)N=C(N)CN[C@H]1O → C=C1N=C(N)CNC1O.S: 0.79
C[C@@H]([C@@H](O)S)[C@@H](C)Cl → C[C@@H](Cl)[C@@H](C)C=O.S: 0.49
OC1(S)NNCC=C1Cl → O=C1NNCC=C1Cl.S: -0.12